Lowest calculated barriers found (gas phase, no zero-point energy; products apart; closed-shell steps only)

C=C/C(O)=C(\CC)ON
1. C/C=C(O)\C(=C/C)ON; barrier 44 ± 1 kcal/mol; reaction energy 1 ± 1 kcal/mol  ([1,5] hydrogen shift)
2. C/C=C(/O)C1(ON)CC1; barrier 70 ± 2 kcal/mol; reaction energy 10 ± 1 kcal/mol

C=C1OC1C#CC
1. CC#CC1CC1=O; barrier 22 ± 2 kcal/mol; reaction energy -10 ± 1 kcal/mol  ([1,3] shift of a group)
2. C=C=C=CC(=C)O; barrier 55 ± 1 kcal/mol; reaction energy -18 ± 1 kcal/mol
3. C#CC(O)C#CC; barrier 78 ± 1 kcal/mol; reaction energy 0 ± 1 kcal/mol

CC1=C=C(C)C(C)N(C)C1
1. C=CC(C)=C=C(C)CNC; barrier 85 ± 1 kcal/mol; reaction energy -11 ± 1 kcal/mol
2. CC1=C[C@]2(C)C[C@H]1N(C)C2; barrier 86 ± 1 kcal/mol; reaction energy -39 ± 1 kcal/mol

CCN/C(O)=C1\CCC1C
1. CCNC(=O)[C@H]1CC[C@H]1C; barrier 45 ± 1 kcal/mol; reaction energy -28 ± 1 kcal/mol  ([1,3] hydrogen shift)
2. C=C.C[C@H]1CC[C@@H]1C(=N)O; barrier 48 ± 1 kcal/mol; reaction energy 5 ± 1 kcal/mol  (loss of ethylene)
3. C.CCNC(=O)C1=CCC1; barrier 59 ± 1 kcal/mol; reaction energy -4 ± 1 kcal/mol  (loss of methane)
4. CC/N=C(\O)[C@H]1CC[C@H]1C; barrier 60 ± 1 kcal/mol; reaction energy -12 ± 1 kcal/mol  ([1,3] hydrogen shift)
5. C=C.CC1CC/C1=C(\N)O; barrier 78 ± 1 kcal/mol; reaction energy 20 ± 1 kcal/mol  (loss of ethylene)

CO[C@H]1N[C@]1(F)OC
1. COC1=NC1OC.F; barrier 49 ± 1 kcal/mol; reaction energy 15 ± 1 kcal/mol  (loss of hydrogen fluoride)
2. COC(F)(C=N)OC; barrier 54 ± 1 kcal/mol; reaction energy -23 ± 1 kcal/mol
3. CO.COC1(F)C=N1; barrier 58 ± 1 kcal/mol; reaction energy 24 ± 1 kcal/mol  (loss of methanol)
4. CO[C]NC(F)OC; barrier 63 ± 1 kcal/mol; reaction energy 5 ± 1 kcal/mol
5. CO.COC1N=C1F; barrier 68 ± 1 kcal/mol; reaction energy 30 ± 1 kcal/mol  (loss of methanol)
6. CF.COC1NC1=O; barrier 82 ± 1 kcal/mol; reaction energy 15 ± 1 kcal/mol  (loss of fluoromethane)

CC#C[SiH2]C(C)C(O)O
1. C/C=C\O.CC#C[SiH2]O; barrier 39 ± 1 kcal/mol; reaction energy -3 ± 1 kcal/mol
2. CC#C[SiH2]C(C)C=O.O; barrier 47 ± 1 kcal/mol; reaction energy 10 ± 1 kcal/mol  (loss of water)
3. C/C=C1/O[C@H](O)[C@@H](C)[SiH2]1; barrier 66 ± 1 kcal/mol; reaction energy -9 ± 1 kcal/mol
4. C=CC(O)O.CC=C=[SiH2]; barrier 68 ± 1 kcal/mol; reaction energy 59 ± 1 kcal/mol
5. CC#C[SiH2]CC.O=CO; barrier 80 ± 1 kcal/mol; reaction energy 2 ± 1 kcal/mol  (loss of formic acid)
6. CC1=C[SiH2]C(C(O)O)C1; barrier 85 ± 2 kcal/mol; reaction energy -21 ± 1 kcal/mol

C/C(C=S)=C/N
1. C/C(C=N)=C/S; barrier 38 ± 1 kcal/mol; reaction energy 8 ± 1 kcal/mol  ([1,5] hydrogen shift)

CC1=CCC1(F)CN
1. C=C/C(C)=C(/F)CN; barrier 34 ± 1 kcal/mol; reaction energy -6 ± 1 kcal/mol  (ring opening)
2. CC1=C(CN)CC1F; barrier 54 ± 1 kcal/mol; reaction energy 2 ± 1 kcal/mol  ([1,3] shift of a group)
3. CC1=CC/C1=C/N.F; barrier 60 ± 1 kcal/mol; reaction energy 13 ± 1 kcal/mol  (loss of hydrogen fluoride)
4. CC1=CC=C1CN.F; barrier 73 ± 1 kcal/mol; reaction energy 51 ± 1 kcal/mol  (loss of hydrogen fluoride)
5. C[C@]12CC[C@@]1(F)CN2; barrier 75 ± 1 kcal/mol; reaction energy 8 ± 1 kcal/mol
6. C=N.CC1=CCC1F; barrier 108 ± 1 kcal/mol; reaction energy 27 ± 1 kcal/mol